Calculated start, saddle point and product (gas phase, no zero-point energy; ±0.6 kcal/mol)

CCS[SiH](CC)COC → CCS[Si](C)(CC)OC

25
reactant, positions in Å
C -1.494 3.242 -1.368
C -0.724 2.990 -0.086
S -1.243 1.450 0.761
Si 0.029 0.071 -0.238
C 1.772 0.099 0.424
C 2.704 -0.863 -0.319
C -0.701 -1.649 -0.022
O -0.563 -2.017 1.341
C -1.104 -3.293 1.594
H -1.336 2.435 -2.080
H -2.562 3.310 -1.165
H -1.169 4.176 -1.828
H 0.350 2.955 -0.268
H -0.899 3.785 0.637
H 0.039 0.391 -1.687
H 1.715 -0.163 1.481
H 2.160 1.119 0.376
H 2.774 -0.612 -1.377
H 2.348 -1.890 -0.245
H 3.712 -0.836 0.093
H -0.173 -2.366 -0.668
H -1.756 -1.667 -0.325
H -0.601 -4.058 0.992
H -2.174 -3.317 1.367
H -0.954 -3.508 2.648

25
transition state, 60.7 kcal/mol above the reactant
C -1.783 2.676 -1.265
C -1.008 2.496 0.027
S -1.353 0.909 0.861
Si 0.136 -0.368 0.009
C 1.920 -0.126 0.526
C 2.866 -1.034 -0.264
C -0.309 -1.652 -1.185
O -0.230 -1.819 0.974
C -1.245 -2.059 1.931
H -1.498 1.914 -1.989
H -2.854 2.599 -1.086
H -1.574 3.656 -1.697
H 0.064 2.568 -0.147
H -1.278 3.260 0.753
H 0.255 0.455 -1.380
H 2.002 -0.335 1.594
H 2.193 0.920 0.376
H 2.772 -0.861 -1.337
H 2.650 -2.085 -0.070
H 3.907 -0.855 0.005
H 0.374 -2.361 -1.647
H -1.341 -1.746 -1.521
H -1.270 -3.123 2.158
H -2.225 -1.738 1.572
H -1.016 -1.504 2.843

25
product, -48.7 kcal/mol relative to the reactant
C -1.929 2.506 -1.458
C -1.084 2.298 -0.215
S -1.607 0.824 0.738
Si -0.125 -0.580 0.106
C 1.552 -0.037 0.723
C 2.686 -0.973 0.295
C -0.131 -0.831 -1.729
O -0.537 -2.021 0.763
C -0.677 -2.234 2.156
H -1.835 1.663 -2.139
H -2.980 2.605 -1.192
H -1.619 3.412 -1.982
H -0.028 2.211 -0.466
H -1.181 3.143 0.464
H 0.135 0.085 -2.260
H 1.501 0.032 1.813
H 1.754 0.980 0.378
H 2.798 -0.983 -0.789
H 2.495 -1.998 0.613
H 3.642 -0.666 0.720
H 0.588 -1.603 -2.006
H -1.119 -1.145 -2.062
H -0.700 -3.306 2.332
H -1.605 -1.793 2.523
H 0.159 -1.806 2.713

Bond lengths, start to saddle to product (Å; atoms in order): Si4–H15 1.48, 1.62, 2.47; C7–O8 1.42, 2.17, 2.79; Si4–O8 2.68, 1.78, 1.64; C7–H15 2.74, 2.19, 1.09